Isomers, calculated energies in kcal/mol (electronic energies, gas phase; best shapes found; ±0.6 kcal/mol)

C=C1BOCC1C(C)=O < C=C1BOC(C)(C=O)C1 < C=C(BO)/C=C(\C)C=O < C=C(BO)CC(=C)C=O < C=C(B=O)CC1(C)CO1 < C=C(C)BOC(=C)C=O < C=C1BOC(C)=COC1
0, 3, 5, 7, 11, 18, 21

---

CC1=C=CCCC1Cl < CC1=C2C[C@@H]2C[C@@H]1Cl < C[C@@H]1C2=CCC[C@]21Cl
0, 6, 10

---

O=C1S/C1=C\CCO < O=C(S)C#CCCO < OCCC#CC(O)=S ≈ OCCC(O)=C=C=S < OCC=C=C=C(O)S
0, 2, 4, 4, 25

---

CNC(=N)CP ≈ C/N=C(\N)CP < CN/C(N)=C/P < C[NH2+]/C([NH-])=C/P ≈ C[N-]/C([NH3+])=C/P
0, 0, 4, 42, 42

---

COC(C)(O)C/C=C(/C)[O-] < COC(C)([O-])CCC(C)=O < C=C([O-])CCC(C)(O)OC < COC(C)(O)[CH-]CC(C)=O < [CH2-]C(O)(CCC(C)=O)OC
0, 4, 7, 37, 41

---

COC(C)([O-])COC(F)(F)F < COC(C)(O)[CH-]OC(F)(F)F < [CH2-]C(O)(COC(F)(F)F)OC
0, 30, 34

---

CC(CO)C(=S)Br < C[C@H]1SOC[C@@H]1Br < C[C@@H]1COS[C@H]1Br
0, 3, 4

---

CC(=N)CCCl < C=C(N)CCCl < C[C@@]1(N)C[C@@H]1Cl < C=C([NH3+])[CH-]CCl
0, 5, 16, 62

---

N#CCCC1CC1=O ≈ C=C1C2CCC(=O)N12 < C=C1OC(=C)N2CC12 < C=C1OC2=NC1CC2 < C=C1OC2=CCC1N2
0, 0, 11, 59, 61

---

CNS[C@@H]1C(N)=NC[C@H]1O < CNSC1=C(N)NCC1O < CNS/C(C(=N)N)=C(/C)O < CNSC1=C([NH-])[NH2+]CC1O
0, 3, 5, 33